C=CS(C)(=O)=O with 10 partners: lowest computed barriers found (gas phase, no zero-point energy; relative to separate molecules; closed-shell steps only; ±2 kJ/mol)

| partner | products | barrier (kJ/mol) | reaction energy (kJ/mol) |
|---|---|---|---|
| methylborane | CBCCS(C)(=O)=O | 1 | -162 |
| ozone | CS(=O)(=O)C1COOO1 | 22 | -226 |
| methyl azide | CN1CC(S(C)(=O)=O)N=N1 | 59 | -122 |
| methanethiol | CSCC=S(C)(=O)O | 107 | 70 |
| ammonia | CS(=O)(O)=CCN | 122 | 112 |
| water | CS(=O)(O)=CCO | 144 | 118 |
| hydrogen bromide | CS(=O)(=O)CCBr | 161 | -94 |
| furan | CS1(=O)=CCC2OC=CC2O1 | 170 | 98 |
| hydrogen cyanide | CS1(=O)=CCN=CO1 | 189 | 114 |
| methyl vinyl ether | C=C=S(C)(=O)OC(C)OC | 235 | 148 |